Calculated barriers (gas phase, no zero-point energy; closed-shell steps only; from a machine-learned potential)

**CCC/C(=C\OC)CNC**
1. C=C.C=C(CNC)COC; barrier 63.9 ± 0.7 kcal/mol
2. CCC[C@@H]1CN(C)[C@H]1OC; barrier 74.7 ± 0.7 kcal/mol
3. CNCC1(COC)CCC1; barrier 106.4 ± 0.7 kcal/mol

* * *

**CN(C)CC#CN**
1. C[NH+](C)CC#C[NH-]; barrier 47.4 ± 0.5 kcal/mol
2. CN(C)CC=C=N; barrier 73.9 ± 0.5 kcal/mol
3. CN(C)C=C=CN; barrier 73.9 ± 0.5 kcal/mol

* * *

**CO/N=C1/CNC(F)=C1C**
1. CON1C/C1=C(/C)C(=N)F; barrier 60.3 ± 0.7 kcal/mol
2. CONc1c[nH]c(F)c1C; barrier 67.9 ± 0.7 kcal/mol
3. CC1(C)C(F)=[NH+]C/C1=N/[O-]; barrier 78.0 ± 0.7 kcal/mol
4. CONC1=C(C)C(F)=NC1; barrier 88.5 ± 0.7 kcal/mol

* * *

**O=CC(CO)C(=O)O**
1. O/C=C/CO.O=C=O; barrier 25.9 ± 0.3 kcal/mol
2. C=O.O=CC=C(O)O; barrier 42.0 ± 0.3 kcal/mol
3. O=C(O)[C@@H]1CO[C@H]1O; barrier 53.1 ± 0.4 kcal/mol
4. O=C(O)/C(=C/O)CO; barrier 65.0 ± 0.3 kcal/mol

* * *

**C#CP(C=C)CC**
1. C#C/P=C\C.C=C; barrier 50.0 ± 0.5 kcal/mol
2. C=C.C=C=PC=C; barrier 50.1 ± 0.5 kcal/mol
3. CCP1=C=CCC=1; barrier 58.2 ± 2.1 kcal/mol
4. C#C.C=C=PCC; barrier 62.7 ± 0.5 kcal/mol
5. C#CP1CCCC1; barrier 91.6 ± 0.5 kcal/mol

* * *

**CC1(Br)N=NCSC1=O**
1. Br.Cc1nncsc1=O; barrier 34.4 ± 0.7 kcal/mol
2. C=N/N=C(/C)Br.O=C=S; barrier 44.5 ± 0.7 kcal/mol
3. O=C1SCN=NC1CBr; barrier 68.4 ± 0.7 kcal/mol
4. C.O=c1scnnc1Br; barrier 69.0 ± 0.6 kcal/mol

* * *

**COC#CN(C)S**
1. COC=C=[N+](C)[S-]; barrier 29.5 ± 0.5 kcal/mol
2. CN=C=C(S)OC; barrier 41.1 ± 2.1 kcal/mol
3. CC(=C=O)N(C)S; barrier 41.7 ± 2.1 kcal/mol

* * *

**FC1=CCC2=CCN1C2**
1. C=C[C@@]12CN=C(F)[C@@H]1C2; barrier 28.6 ± 2.1 kcal/mol
2. F[C@@]12[C@H]3CN1C[C@]31C[C@@H]12; barrier 48.5 ± 0.7 kcal/mol
3. C=C1C[C@@H]2C(F)=NC[C@H]12; barrier 52.8 ± 2.1 kcal/mol
4. F[C@@H]1[C@@H]2C[C@@]23C=CN1C3; barrier 69.4 ± 0.6 kcal/mol